Isomers, calculated energies in eV (gas phase, electronic energies; best shapes found; ±0.03 eV)

CC1=C(C(C)F)CCS1 < C/C=C(\C(C)=S)C(C)F < C=C[C@@H](C(C)=S)[C@H](C)F < C=C[C@@H](C(C)=S)[C@@H](C)F
0.00, 0.76, 0.85, 0.92